Calculated reaction energies (electronic energies, gas phase; relative to separate molecules; products apart, ions in contact; closed-shell steps only; ±0.7 kcal/mol)

From C/C=C(/C)SN.CNC#CF
  CN[C][C@@]1(F)[C@@H](C)[C@@]1(C)SN   ΔE = -32 kcal/mol  ([2+1] cycloaddition)
  C=C(SN)C(C)/C(=C/F)NC   ΔE = -58 kcal/mol  (addition)

From C/C=C/C(=S)C(=O)O
  CCC=C=S.O=C=O   ΔE = 0 kcal/mol  (loss of carbon dioxide)
  CC=C=C(S)C(=O)O   ΔE = 15 kcal/mol  ([1,3] hydrogen shift)
  CC[C@@H]1S[C@]12OC2=O   ΔE = 35 kcal/mol
  CC1CC(=S)C(=O)O1   ΔE = -3 kcal/mol

From CC(=O)/C(=C(/C)N)C(O)Br
  CC(=N)/C(=C(/C)O)C(O)Br   ΔE = 6 kcal/mol  ([1,5] hydrogen shift)
  Br.CC(=O)/C(C=O)=C(/C)N   ΔE = 7 kcal/mol  (loss of hydrogen bromide)
  Br.C=C(N)/C(=C\O)C(C)=O   ΔE = 23 kcal/mol  (loss of hydrogen bromide)
  C=C(N)/C(=C/Br)C(C)=O.O   ΔE = 29 kcal/mol  (loss of water)
  C=C(O)/C(=C(/C)N)C(O)Br   ΔE = 21 kcal/mol  ([1,3] hydrogen shift)
  C.CC(=N)C(=C=O)C(O)Br   ΔE = 27 kcal/mol  (loss of methane)

From C=C(CO)CC[O-]
  C=C(C[O-])CCO   ΔE = 0 kcal/mol  ([1,6] hydrogen shift)
  C=C([CH-]O)CCO   ΔE = 20 kcal/mol  ([1,5] hydrogen shift)
  C=C([CH-]CO)CO   ΔE = 18 kcal/mol  ([1,3] hydrogen shift)
  C=C.C=C([O-])CO   ΔE = 6 kcal/mol  (loss of ethylene)

From CC1C=C1/N=C1\C=CCC1
  C/C=C\C#[N+][C-]1C=CCC1   ΔE = -6 kcal/mol  (ring opening)

From CC1(C)CC1(C)C=S
  CC1=CSC(C)(C)C1   ΔE = -25 kcal/mol  ([1,3] shift of a group)
  CC(=C=S)CC(C)C   ΔE = -3 kcal/mol
  CC1=C(S)C(C)(C)C1   ΔE = -3 kcal/mol
  CC(=C=S)C(C)(C)C   ΔE = -4 kcal/mol
  C=C(C=S)CC(C)C   ΔE = -7 kcal/mol
  C=C(C=S)C(C)(C)C   ΔE = -4 kcal/mol

From CC(=O)CCCC(Cl)OC(F)(F)F
  CC(=O)CC/C=C\OC(F)(F)F.Cl   ΔE = 18 kcal/mol  (loss of hydrogen chloride)
  CC(=O)CC/C=C\Cl.OC(F)(F)F   ΔE = 15 kcal/mol
  CC(=O)CC/C=C/Cl.OC(F)(F)F   ΔE = 16 kcal/mol
  C/C(O)=C\CCC(Cl)OC(F)(F)F   ΔE = 12 kcal/mol  ([1,3] hydrogen shift)
  CC(=O)CCCC(F)Cl.O=C(F)F   ΔE = 11 kcal/mol
  C=CCC(Cl)OC(F)(F)F.CC=O   ΔE = 31 kcal/mol  (loss of acetaldehyde)
  C=C=O.CCCC(Cl)OC(F)(F)F   ΔE = 29 kcal/mol  (loss of ketene)
  CC(=O)CCCC=O.FC(F)(F)Cl   ΔE = 21 kcal/mol

From C=CCC(C)(CCl)CCCl
  C=CCC(C)(C=C)CCl.Cl   ΔE = 18 kcal/mol  (loss of hydrogen chloride)
  C/C(=C\CCl)CCl.C=CC   ΔE = 22 kcal/mol  (loss of propene)
  C/C(=C\Cl)CCCl.C=CC   ΔE = 22 kcal/mol  (loss of propene)
  C=C(CCl)CCCl.C=CC   ΔE = 22 kcal/mol  (loss of propene)
  C/C(=C/Cl)CCCl.C=CC   ΔE = 21 kcal/mol  (loss of propene)
  C[C@@]1(CCCl)CC[C@H](Cl)C1   ΔE = -18 kcal/mol
  C[C@@H]1C[C@@](C)(CCl)C[C@H]1Cl   ΔE = -22 kcal/mol
  C=CC/C(C)=C\CCl.CCl   ΔE = 23 kcal/mol  (loss of chloromethane)
  ClCCC1(CCl)CCCC1   ΔE = -16 kcal/mol
  C[C@@]1(CCCl)CCC[C@@H]1Cl   ΔE = -18 kcal/mol